Calculated relative energies of isomers, kcal/mol (electronic energies, gas phase; best shapes found; machine-learned potential, ±2 kcal/mol)

NN(C=C=S)C1=CN=CC1 < C=CN=C=CN(N)C=C=S < NN(C=C=S)C1=C=NCC1 < NN(C=C=S)C1[C]N=CC1
0.0, 32.9, 53.4, 66.8